Calculated reaction energies (gas phase, no zero-point energy; products apart; ±0.6 kcal/mol)

Reactions of CC(Cl)C(=N)OC#N

| product | reaction energy (kcal/mol) | kind |
|---|---|---|
| CC(Cl)C#N.N=C=O | -17.2 | loss of isocyanic acid |
| CC(Cl)C(=O)NC#N | -23.1 | [1,3] shift of a group |
| N=C1CC(Cl)C(=N)O1 | -21.3 |  |